Computed reactions and barriers (gas phase, no zero-point energy; products apart; closed-shell steps only)

ClC1=C(Cl)[CH2:2]CC[CH2:1]1>>ClC1=[CH:1]CC[CH:2]=C1Cl.[H:3][H:4]
broken C1–H3, C2–H4; formed H3–H4
barrier 71.3 ± 0.6 kcal/mol, reaction energy 37.9 ± 0.6 kcal/mol

ClC1=[C:2]([Cl:1])[CH2:3]CCC1>>ClC1=[C:2]=[CH:3]CCC1.[ClH:1]
broken Cl1–C2, C3–H4; formed Cl1–H4
barrier 93.3 ± 0.6 kcal/mol, reaction energy 59.3 ± 0.6 kcal/mol

ClC1=[C:1](Cl)C[CH2:4][CH2:3][CH2:2]1>>ClC([CH:1](Cl)C[CH:4]=[CH2:3])=[CH2:2]
broken C2–C3, C4–H5; formed C1–H5
barrier 94.0 ± 0.6 kcal/mol, reaction energy 24.1 ± 0.6 kcal/mol

ClC1=[C:2]([Cl:1])[CH2:4][CH2:3]CC1>>ClC1=[C:2]([CH2:4][Cl:1])[CH2:3]CC1
broken Cl1–C2, C3–C4; formed Cl1–C4, C2–C3
barrier 97.9 ± 0.6 kcal/mol, reaction energy 3.1 ± 0.6 kcal/mol

---

CC[C:1](=[O:2])[N:3]([F:4])[NH:5]S>>CC[C:1]([OH:2])(/[N:3]=[N:5]/S)[F:4]
broken N3–F4, N5–H6; formed C1–F4, O2–H6
barrier 5.3 ± 0.6 kcal/mol, reaction energy -42.0 ± 0.6 kcal/mol

CCC(=O)[N:1](N[SH:3])[F:2]>>CCC(=O)/[N:1]=[NH+]/[S-:3].[FH:2]
broken N1–F2, S3–H4; formed F2–H4
barrier 10.0 ± 0.6 kcal/mol, reaction energy -34.6 ± 0.6 kcal/mol

CCC(=[O:1])[N:2](F)[NH:3][SH:4]>>CC/C([OH:1])=[N:2]\F.[NH:3]=[S:4]
broken N2–N3, S4–H5; formed O1–H5
barrier 38.3 ± 0.6 kcal/mol, reaction energy 18.7 ± 2.1 kcal/mol